[R]C=CO with dimethylamine (addition): calculated barriers against R (gas phase, electronic energies; relative to separate molecules; lowest routes found; ±0.02 eV)

R = ethyl: CC/C=C\O.CNC → CCCC(O)N(C)C

| R | barrier (eV) | reaction energy (eV) |
|---|---|---|
| trifluoromethyl | 1.72 | -0.99 |
| H | 1.87 | -1.04 |
| methyl | 2.08 | -0.98 |
| silyl | 1.68 | -0.88 |
| tert-butyl | 2.20 | -1.01 |
| ethyl | 2.09 | -1.00 |